Computed reactions and barriers (electronic energies, gas phase; reactants and products apart)

reactant: C(C[CH:3]=[CH2:4])[N:1]=[N+]=[N-:2]
product: C1C[CH:3]2[N:1]1N=[N:2][CH2:4]2
bonds: formed N1–C3, N2–C4
barrier: 36.6 ± 0.5 kcal/mol
reaction energy: +2.3 ± 0.5 kcal/mol

reactant: C=CC[CH2:1][N:2]=[N+:3]=[N-]
product: C=CC[CH:1]=[NH:2].N#[N:3]
bonds: broken C1–H4, N2–N3; formed N2–H4
barrier: 41.8 ± 2.1 kcal/mol
reaction energy: -51.5 ± 0.5 kcal/mol

reactant: C=C[CH2:4][CH2:1][N:2]=[N+]=[N-:3]
product: C=C[CH:4]=[CH2:1].[N+](=[N-:2])=[NH:3]
bonds: broken C1–N2, C4–H5; formed N3–H5
barrier: 44.0 ± 0.5 kcal/mol
reaction energy: +14.8 ± 0.5 kcal/mol

reactant: C=C[CH2:4][CH2:1][N:2]=[N+:3]=[N-]
product: C=C[CH2:4][N:2]=[CH2:1].N#[N:3]
bonds: broken C1–C4, N2–N3; formed N2–C4
barrier: 44.5 ± 2.1 kcal/mol
reaction energy: -43.1 ± 0.5 kcal/mol

reactant: C(C[CH:2]=[CH2:3])N=[N+]=[N-:1]
product: C1C[CH:2]2[N:1](N=N1)[CH2:3]2
bonds: formed N1–C2, N1–C3
barrier: 45.9 ± 0.5 kcal/mol
reaction energy: +13.7 ± 0.5 kcal/mol

reactant: C([CH2:1][N:2]=[N+]=[N-:3])[CH:4]=[CH2:5]
product: C1[CH2:1][CH:4]1[CH2:5][N:3]=[N+]=[N-:2]
bonds: broken C1–N2; formed C1–C4, N3–C5
barrier: 61.5 ± 0.5 kcal/mol
reaction energy: +5.0 ± 0.5 kcal/mol

* * *

reactant: C([SH:1])[C:2]#[CH:3].CN(C)C
product: C1[S:1][CH:3]=[CH:2]1.CN(C)C
bonds: broken S1–H4; formed S1–C3, C2–H4
barrier: 50.2 ± 0.6 kcal/mol
reaction energy: -13.8 ± 0.6 kcal/mol

reactant: C#CC[SH:1].C[N:2](C)[CH3:3]
product: C#CC[S:1][CH3:3].C[NH:2]C
bonds: broken S1–H4, N2–C3; formed S1–C3, H4–N2
barrier: 68.4 ± 0.6 kcal/mol
reaction energy: -3.9 ± 0.6 kcal/mol

* * *

reactant: C/[CH:3]=C(/Cl)[CH2:4]O.CC1([C:1]#[N:2])CP1
product: C[C@@]1(/[CH:1]=[N:2]/[C@H:3](C)/C(Cl)=[CH:4]/O)CP1
bonds: broken C4–H5; formed C1–H5, N2–C3
barrier: 43.0 ± 0.8 kcal/mol
reaction energy: -8.8 ± 0.8 kcal/mol